Isomers by computed energy, kJ/mol (gas phase, no zero-point energy; best shapes found)

C[C@H]([C@@H](C)Cl)[C@H](C)C=N  0
C/C(=C\N)[C@H](C)[C@@H](C)Cl  1 ± 3
C[C@H]([C@@H](C)Cl)[C@@H](C)C=N  4 ± 3

---

NCC(F)C(=O)NN  0
NC/C(F)=C(\O)NN  109 ± 2
N/N=C(\[O-])C(F)C[NH3+]  147 ± 3

---

C=C(C)CN(C=O)CCOC  0
C=CCCN(C=O)CCOC  8 ± 3
COCCN(C=O)CC1CC1  26 ± 3

---

N=C1CON=CO1  0
N=C1C/C(=N\O)O1  33 ± 2
N=C1CC(N=O)O1  97 ± 2
CC(N=O)OC#N  105 ± 2
NC1=CC(N=O)O1  158 ± 2
[NH-]C1=CC([NH+]=O)O1  236 ± 9